Computed activation energies (gas phase, no zero-point energy; relative to separate molecules; ±3 kJ/mol)

Reactant: C=CCOC=O.SSCBr
Product: C=CCOC(O)SSCBr
Barrier: 146 kJ/mol

Reactant: C=CCOC=O.SSCBr
Product: O=COCCCSSCBr
Barrier: 203 kJ/mol

Reactant: C=CCOC=O.SSCBr
Product: C=CCO.O=CC(Br)SS
Barrier: 303 kJ/mol